Calculated reactions, lowest barriers found (gas phase, electronic energies; relative to separate molecules; ±0.4 kcal/mol)

**C=COC.O=C(O)/C=C/O**

| product | barrier (kcal/mol) | reaction energy (kcal/mol) |
|---|---|---|
| CO[C@@H](C)[C@@H](C=O)C(=O)O | 22.0 | -24.4 |
| COC(C)OC(=O)/C=C/O | 25.6 | -19.3 |
| CO[C@@H]1C[C@@H](O)C=C(O)O1 | 28.4 | -9.7 |
| COCCC(C=O)C(=O)O | 35.3 | -23.1 |
| CO/C=C/C(O)C=C(O)O | 47.6 | 7.1 |
| COC(C)OC(O)=C=CO | 59.7 | 24.3 |

**C/C=C\O.C=COC**

| product | barrier (kcal/mol) | reaction energy (kcal/mol) |
|---|---|---|
| CO[C@@H](C)[C@@H](C)C=O | 25.7 | -29.9 |
| CO[C@@H](C)[C@H](C)C=O | 28.4 | -29.8 |
| COCCC(C)C=O | 38.2 | -28.9 |

**C=COC.O/C=C/c1ccco1**

| product | barrier (kcal/mol) | reaction energy (kcal/mol) |
|---|---|---|
| CO[C@@H](C)[C@H](C=O)c1ccco1 | 25.9 | -25.9 |
| CO[C@@H]1C[C@@H]2C=COC2=C[C@@H]1O | 34.2 | -20.4 |
| COCCC(C=O)c1ccco1 | 34.8 | -24.9 |
| C=C(OC)C1(/C=C/O)C=CCO1 | 62.9 | -0.9 |
| CO/C=C/C1C=CO/C1=C\CO | 86.8 | -1.4 |

**C=COC.O/C=C\Oc1ccccc1**

| product | barrier (kcal/mol) | reaction energy (kcal/mol) |
|---|---|---|
| CO[C@@H](C)[C@@H](C=O)Oc1ccccc1 | 29.4 | -27.4 |